[1,2] shift of a group: 6 computed examples (gas phase, no zero-point energy; closed-shell steps only; machine-learned potential)

barrier, reaction energy in kJ/mol
- COC(=O)C1=CC([O-])(CC#N)C=CC1=O → COC(=O)C1=CC(=O)C(CC#N)C=C1[O-]: 57 ± 4, -46 ± 4
- CC1(Cl)C(=N)C(F)=C1Br → CC1(Cl)[C]NC(F)=C1Br: 352 ± 3, 89 ± 3
- NSC12CP1C2 → NSP12=C(C1)C2: 224 ± 2, 134 ± 2
- CBC1=NONCS1 → CBN1[C]SCNO1: 91 ± 2, 47 ± 2
- CC1=CPSC(O)C1 → CC1=C[PH](=S)C(O)C1: 261 ± 9, -44 ± 2
- CPCOC(F)P → C=[PH](C)OC(F)P: 253 ± 2, 8 ± 2